Loss of methylamine: 5 computed examples (gas phase, no zero-point energy; products apart; closed-shell steps only; machine-learned potential, ±0.02 eV)

(barrier, reaction energy; eV)
- CNC(O)(O)C(C)N → CC(N)C(=O)O.CN: 1.45, 0.11
- C/C(=C\C(=O)CN)CN → C=C(C=C=O)CN.CN: 3.53, 1.21
- CNN(N)C(C)(P)CPO → CC(P)(CPO)N=N.CN: 2.66, -0.08
- CNC(C)(O)NO → CC(=O)NO.CN: 1.57, 0.05
- CNC(C)(O)NO → C/C(O)=N/O.CN: 2.13, 0.10